Calculated reaction energies (gas phase, no zero-point energy; relative to separate molecules; products apart, ions in contact; closed-shell steps only)

{
 "reactant": "C=C(P)C/C=N/BO",
 "reactions_kcal_mol": [
  {
   "product": "C=C1CCN(BO)P1",
   "reaction_energy": -31.3,
   "error": 0.6
  },
  {
   "product": "CC(=P)C/C=N/BO",
   "reaction_energy": -3.0,
   "error": 0.6,
   "type": "[1,3] hydrogen shift"
  }
 ]
}

* * *

{
 "reactant": "C/C(O)=C(\\NO)C(C)N",
 "reactions_kcal_mol": [
  {
   "product": "C/C=C(/NO)C(C)=O.N",
   "reaction_energy": 9.4,
   "error": 0.6,
   "type": "loss of ammonia"
  },
  {
   "product": "CC(N)C(=N)C(C)(O)O",
   "reaction_energy": -42.8,
   "error": 0.6,
   "type": "[1,3] shift of a group"
  },
  {
   "product": "C=C(O)C(=N)C(C)N.O",
   "reaction_energy": -28.9,
   "error": 0.6,
   "type": "loss of water"
  },
  {
   "product": "CC(=O)[C@@H](NO)[C@H](C)N",
   "reaction_energy": -5.9,
   "error": 0.6,
   "type": "[1,3] hydrogen shift"
  },
  {
   "product": "C[C@@H](N)[C@]1([C@@H](C)O)NO1",
   "reaction_energy": 6.9,
   "error": 0.6
  },
  {
   "product": "C=C=C(NO)C(C)N.O",
   "reaction_energy": 34.9,
   "error": 0.6,
   "type": "loss of water"
  }
 ]
}

* * *

{
 "reactant": "CN[Si]1(C)CC1.NCC/N=N/N",
 "reactions_kcal_mol": [
  {
   "product": "[CH2-]C[Si](C)(NC)[NH2+]/N=N/CCN",
   "reaction_energy": 31.8,
   "error": 2.2
  }
 ]
}

* * *

{
 "reactant": "NCP(C(O)=C=O)C(N)Cl",
 "reactions_kcal_mol": [
  {
   "product": "N/C=P(/CN)=C(/O)C(=O)Cl",
   "reaction_energy": 11.8,
   "error": 0.7,
   "type": "[1,4] shift of a group"
  },
  {
   "product": "Cl.N=CP(CN)C(O)=C=O",
   "reaction_energy": 16.1,
   "error": 0.7,
   "type": "loss of hydrogen chloride"
  },
  {
   "product": "N=CCl.NC/P=C(\\O)C=O",
   "reaction_energy": 9.7,
   "error": 0.7
  }
 ]
}

* * *

{
 "reactant": "C/[O+]=C(/CCc1ccccc1)OC(C)=O",
 "reactions_kcal_mol": [
  {
   "product": "CO[C@@]1(OC(C)=O)CCC2=C[CH+]C=C[C@H]21",
   "reaction_energy": 16.0,
   "error": 0.6,
   "type": "ring closure (ring of 5)"
  }
 ]
}

* * *

{
 "reactant": "OC1(F)N=C(F)CO1",
 "reactions_kcal_mol": [
  {
   "product": "F.O=C1N=C(F)CO1",
   "reaction_energy": 0.4,
   "error": 0.6,
   "type": "loss of hydrogen fluoride"
  },
  {
   "product": "O=C(F)/N=C(/F)CO",
   "reaction_energy": 0.3,
   "error": 0.6
  },
  {
   "product": "OC1=NC(F)(F)CO1",
   "reaction_energy": -9.1,
   "error": 0.6,
   "type": "[1,3] shift of a group"
  },
  {
   "product": "F.Oc1nc(F)co1",
   "reaction_energy": 11.2,
   "error": 0.6,
   "type": "loss of hydrogen fluoride"
  },
  {
   "product": "N=C(F)COC(=O)F",
   "reaction_energy": -5.3,
   "error": 0.6
  },
  {
   "product": "O=CC(F)/N=C(/O)F",
   "reaction_energy": 11.9,
   "error": 0.6
  },
  {
   "product": "O=CC(F)/N=C(\\O)F",
   "reaction_energy": 10.7,
   "error": 0.6
  }
 ]
}

* * *

{
 "reactant": "C/N=C/C(N)(P)/C(Cl)=C(\\C)Cl",
 "reactions_kcal_mol": [
  {
   "product": "C/C(Cl)=C/Cl.C/N=C/C(=N)P",
   "reaction_energy": 14.5,
   "error": 0.8
  }
 ]
}

* * *

{
 "reactant": "C=C(C)N(C)N=C=O",
 "reactions_kcal_mol": [
  {
   "product": "C/N=C(\\C)COC#N",
   "reaction_energy": -5.4,
   "error": 0.6,
   "type": "[3,3] sigmatropic shift"
  },
  {
   "product": "C/N=C(/C)COC#N",
   "reaction_energy": -2.8,
   "error": 0.6,
   "type": "[3,3] sigmatropic shift"
  },
  {
   "product": "C=NC(=C)C.N#CO",
   "reaction_energy": 9.8,
   "error": 0.6
  },
  {
   "product": "C=NC(=C)C.N=C=O",
   "reaction_energy": -14.9,
   "error": 0.6,
   "type": "loss of isocyanic acid"
  }
 ]
}

* * *

{
 "reactant": "CON([SiH2]C)N(F)C=S",
 "reactions_kcal_mol": [
  {
   "product": "CO[SiH2]C.FC=S.N#N",
   "reaction_energy": -117.5,
   "error": 0.6
  },
  {
   "product": "CO/N=N\\C=S.C[SiH2]F",
   "reaction_energy": -60.9,
   "error": 0.6
  },
  {
   "product": "CO/N=[SiH]/C.F/N=C/S",
   "reaction_energy": 24.8,
   "error": 0.6
  }
 ]
}

* * *

{
 "reactant": "CC(C)(C)[NH2+]C1CN1",
 "reactions_kcal_mol": [
  {
   "product": "CC(=N)[NH2+]C(C)(C)C",
   "reaction_energy": -18.1,
   "error": 0.6
  },
  {
   "product": "C.CC(C)=[NH+]C1CN1",
   "reaction_energy": 15.7,
   "error": 0.6,
   "type": "loss of methane"
  }
 ]
}

* * *

{
 "reactant": "C#CC=N.CNC1=CCC1",
 "reactions_kcal_mol": [
  {
   "product": "C#C[C@@H](N)[C@H]1CC/C1=N\\C",
   "reaction_energy": -27.9,
   "error": 0.7,
   "type": "addition"
  },
  {
   "product": "C=C(C=N)C1CC/C1=N/C",
   "reaction_energy": -49.3,
   "error": 0.7,
   "type": "addition"
  },
  {
   "product": "C#CC(N)N(C)C1=CCC1",
   "reaction_energy": -16.6,
   "error": 0.7,
   "type": "addition"
  }
 ]
}

* * *

{
 "reactant": "CC1(CCO)COC=N1",
 "reactions_kcal_mol": [
  {
   "product": "C[C@@]12CCO[C@@H](N1)OC2",
   "reaction_energy": -1.1,
   "error": 0.6
  },
  {
   "product": "C=CO.CC1=NCOC1",
   "reaction_energy": 29.4,
   "error": 0.6
  },
  {
   "product": "[C-]#[N+]C(C)(CO)CCO",
   "reaction_energy": 22.1,
   "error": 0.7
  },
  {
   "product": "C=CC1(C)COC=N1.O",
   "reaction_energy": 15.4,
   "error": 0.6,
   "type": "loss of water"
  },
  {
   "product": "C/C(CCCO)=N/C=O",
   "reaction_energy": 4.6,
   "error": 0.6
  },
  {
   "product": "CC1(CCO)CO[C]N1",
   "reaction_energy": 29.6,
   "error": 0.6,
   "type": "[1,2] hydrogen shift"
  },
  {
   "product": "C[C@@]1(CO)C[C@@H](O)C=N1",
   "reaction_energy": 3.2,
   "error": 0.6
  },
  {
   "product": "C=O.CC1(C)COC=N1",
   "reaction_energy": 20.4,
   "error": 0.6,
   "type": "loss of formaldehyde"
  }
 ]
}